Calculated reactions, lowest barriers found (electronic energies, gas phase; reactants and products apart)

C=C=CNCCl.S=C=C1C2=[C-][S+]12

| product | reaction energy (kcal/mol) | barrier (kcal/mol) |
|---|---|---|
| S/C(CC#CNCCl)=C1/C2=[C-][S+]21 | -27.2 ± 0.8 | 18.6 ± 0.8 |

CSC(N)(O)F

| product | reaction energy (kcal/mol) | barrier (kcal/mol) |
|---|---|---|
| CSC(N)=O.F | -7.8 ± 0.4 | 29.1 ± 0.4 |
| CS.NC(=O)F | -3.9 ± 0.4 | 38.5 ± 0.4 |
| CSC(=O)F.N | +0.4 ± 0.4 | 39.3 ± 0.4 |
| CSC(=N)O.F | +8.2 ± 0.4 | 40.2 ± 0.4 |
| CS.N=C(O)F | +14.4 ± 0.4 | 55.4 ± 0.4 |
| CSC(=N)F.O | +13.1 ± 0.4 | 61.3 ± 0.4 |

O=C[SiH]1CO1

| product | reaction energy (kcal/mol) | barrier (kcal/mol) |
|---|---|---|
| O=CC[O+]=[SiH-] | -2.5 ± 0.3 | 29.1 ± 0.3 |
| OC1C[O+]=[Si-]1 | -2.1 ± 0.3 | 52.3 ± 0.4 |
| C1O[Si]12CO2 | -8.0 ± 0.4 | 56.6 ± 0.3 |
| O=C[SiH2]C=O | +9.9 ± 0.4 | 58.8 ± 0.3 |